Calculated reaction energies (gas phase, electronic energies; relative to separate molecules; closed-shell steps only; ±0.8 kcal/mol)

BrCN[CH:1]1N[CH2:2]1.FCOC(S)[OH:3]>>FCO[C@@H](S)[O:3][C@@H:1](NCBr)N[CH3:2]
broken C1–C2, O3–H4; formed C1–O3, C2–H4
reaction energy -24.3 kcal/mol

---

CN(C)/[C:2](=N/C[NH:3][SiH](C)N)[CH3:1]>>CN(C)/[CH:2]=N/C[N:3]([SiH](C)N)[CH3:1]
broken C1–C2, N3–H4; formed C1–N3, C2–H4
reaction energy 6.5 kcal/mol